Computed activation energies (electronic energies, gas phase; relative to separate molecules; from a machine-learned potential, ±3 kJ/mol)

C#CC1(F)C=C1.CC(N)=O
- C=C(OC(C)=N)C1(F)C=C1: activation energy 139 kJ/mol
- CC(=N)O/C=C/C1(F)C=C1: activation energy 139 kJ/mol
- C=C(N)O/C=C/C1(F)C=C1: activation energy 195 kJ/mol
- CC(=O)[NH2+]/C=[C-]/C1(F)C=C1: activation energy 227 kJ/mol

---

CC(=O)C=C=[NH2+]
- CC12[CH+]C1(N)O2: activation energy 69 kJ/mol
- CC(=[OH+])C=C=N: activation energy 98 kJ/mol
- Cc1cc[nH+]o1: activation energy 305 kJ/mol
- C=C(O)C=C=[NH2+]: activation energy 317 kJ/mol